Easiest reactions found, calculated (electronic energies, gas phase; reactants and products apart; closed-shell steps only)

C/C=N/C(C)/C(C)=N/C
→ C/C=N/C(C)=C(\C)NC: Ea = 267 ± 3 kJ/mol, ΔE 7 ± 3 kJ/mol

* * *

C=CC(F)=C=C(F)PN
→ C/C=C(/F)C1=P(N)=C1F: Ea = 142 ± 3 kJ/mol, ΔE -36 ± 3 kJ/mol
→ NP/C(F)=C1/CC=C1F: Ea = 144 ± 3 kJ/mol, ΔE -28 ± 3 kJ/mol
→ C=C/C(F)=C/C(F)=P/N: Ea = 149 ± 3 kJ/mol, ΔE -99 ± 3 kJ/mol
→ NPC#C/C(F)=C\CF: Ea = 230 ± 3 kJ/mol, ΔE -21 ± 3 kJ/mol
→ C=CC(F)C#CF.N=P: Ea = 235 ± 3 kJ/mol, ΔE 224 ± 3 kJ/mol
→ C=CC#C/C(F)=P/N.F: Ea = 236 ± 3 kJ/mol, ΔE 16 ± 3 kJ/mol

* * *

O=NC(=O)C1=CN1CF
→ O=NC(O)=C=C/N=C\F: Ea = 118 ± 9 kJ/mol, ΔE -183 ± 9 kJ/mol

* * *

NO[C@H]1C(=S)C(=O)C[C@@H]1NS
→ NOC1=C(S)C(=O)CC1NS: Ea = 183 ± 3 kJ/mol, ΔE -54 ± 3 kJ/mol
→ O[C@@]12C[C@H](NS)[C@@H](ON1)C2=S: Ea = 217 ± 3 kJ/mol, ΔE 15 ± 3 kJ/mol
→ NOCC1CC(=O)C(=S)SN1: Ea = 330 ± 3 kJ/mol, ΔE -23 ± 3 kJ/mol

* * *

O=C1C[C@H](O)C[C@H]1F
→ C=C(O)C(F)CC=O: Ea = 195 ± 2 kJ/mol, ΔE 60 ± 2 kJ/mol
→ F.O=C1C=CC(O)C1: Ea = 253 ± 2 kJ/mol, ΔE 26 ± 2 kJ/mol
→ O.O=C1CC=CC1F: Ea = 284 ± 2 kJ/mol, ΔE 56 ± 2 kJ/mol
→ O[C@@]12C[C@@H](C[C@H]1F)O2: Ea = 298 ± 2 kJ/mol, ΔE 86 ± 2 kJ/mol
→ OC1=C[C@H](O)C[C@H]1F: Ea = 319 ± 2 kJ/mol, ΔE 27 ± 2 kJ/mol

* * *

C#C/N=C1/[C@@H](C)NO[C@H]1C
→ C=C=NC1=C(C)ONC1C: Ea = 197 ± 3 kJ/mol, ΔE -59 ± 3 kJ/mol
→ C#C[N-]/C(=C/C)C(C)[NH+]=O: Ea = 201 ± 9 kJ/mol, ΔE 163 ± 9 kJ/mol
→ C=C=N[C@@]12C[C@@H]1ON[C@@H]2C: Ea = 280 ± 9 kJ/mol, ΔE 12 ± 3 kJ/mol
→ C#C/N=C(/C(C)=N)C(C)O: Ea = 307 ± 3 kJ/mol, ΔE -131 ± 3 kJ/mol
→ C#C/N=C/C(C)NOC=C: Ea = 332 ± 9 kJ/mol, ΔE 94 ± 3 kJ/mol

* * *

C=NCC(C)C(C)(C)CCl
→ C=CC(C)(C)CCl.C=NC: Ea = 236 ± 3 kJ/mol, ΔE 102 ± 3 kJ/mol
→ C[C@H]1CNCC[C@@]1(C)CCl: Ea = 407 ± 3 kJ/mol, ΔE -67 ± 3 kJ/mol
→ C=C(C)CCl.C=NCCC: Ea = 472 ± 3 kJ/mol, ΔE 96 ± 3 kJ/mol

* * *

B[C@]12C(=O)[C@H]1[C@@H](Br)[C@@]2(N)C#N
→ B/C(C(=O)/C=C/Br)=C(\N)C#N: Ea = 65 ± 9 kJ/mol, ΔE -140 ± 3 kJ/mol

* * *

CCO[C@H]1[C@H](CC)[C@@H]1SS
→ CCCC(C=S=S)OCC: Ea = 196 ± 3 kJ/mol, ΔE -5 ± 3 kJ/mol
→ CCO[C@@H]1SSC[C@H]1CC: Ea = 224 ± 3 kJ/mol, ΔE -101 ± 3 kJ/mol
→ C/C=C/C([CH-][SH+]S)OCC: Ea = 292 ± 3 kJ/mol, ΔE 167 ± 3 kJ/mol
→ CCC/C(=C/SS)OCC: Ea = 301 ± 3 kJ/mol, ΔE -35 ± 3 kJ/mol
→ CCC(CC)C(C=O)SS: Ea = 322 ± 9 kJ/mol, ΔE -91 ± 3 kJ/mol

* * *

C=C(PN)C(Br)CC
→ CC/C=C(\CBr)PN: Ea = 175 ± 9 kJ/mol, ΔE -3 ± 2 kJ/mol
→ CCC(Br)/C(C)=P\N: Ea = 199 ± 2 kJ/mol, ΔE -33 ± 2 kJ/mol
→ Br.C=C(/C=C\C)PN: Ea = 203 ± 2 kJ/mol, ΔE 82 ± 3 kJ/mol
→ C=CC(Br)CC.N=P: Ea = 354 ± 2 kJ/mol, ΔE 138 ± 2 kJ/mol
→ C=C=PN.CCCBr: Ea = 411 ± 9 kJ/mol, ΔE 127 ± 2 kJ/mol

* * *

CB(O)P.[NH2+]=C([BH2-]Cl)CO
→ CB(O)P[OH+]CC(N)[BH2-]Cl: Ea = 186 ± 3 kJ/mol, ΔE 97 ± 3 kJ/mol
→ CB(O)PCl.OCC1[BH2-][NH2+]1: Ea = 200 ± 3 kJ/mol, ΔE 25 ± 3 kJ/mol

* * *

CC(O)C(C)(C)CF
→ C=CC(C)(C)CF.O: Ea = 295 ± 2 kJ/mol, ΔE 63 ± 2 kJ/mol
→ CC(O)CC(C)(C)F: Ea = 357 ± 2 kJ/mol, ΔE -21 ± 2 kJ/mol
→ C.CC(C)(C=O)CF: Ea = 375 ± 2 kJ/mol, ΔE 50 ± 2 kJ/mol
→ CC(C)CF.CC=O: Ea = 382 ± 2 kJ/mol, ΔE 60 ± 2 kJ/mol